Easiest reactions found, calculated (electronic energies, gas phase; reactants and products apart)

reaction, reaction energy, barrier (kcal/mol)
C=C(C)C(CO)CCN>>C=O.CC(C)=CCCN,18.1 ± 0.6,43.0 ± 0.6
C=C(C)C(CO)CCN>>CC(C)C(CO)CC=N,-3.2 ± 0.6,59.3 ± 2.1
C=C(C)C(CO)CCN>>CC1(C)OCC1CCN,5.0 ± 0.6,66.8 ± 0.6
C=C(C)C(CO)CCN>>C=C(C)C(=C)CCN.O,8.7 ± 0.6,70.1 ± 0.6
COC[C@](C)(S)[C@H](O)S>>COCC(C)(S)C=S.O,13.5 ± 0.6,34.9 ± 0.6
COC[C@](C)(S)[C@H](O)S>>COCC(C)(S)C=O.S,12.6 ± 0.6,48.7 ± 0.6
COC[C@](C)(S)[C@H](O)S>>COCC(C)S.OC=S,11.3 ± 0.6,71.5 ± 0.7
COC[C@](C)(S)[C@H](O)S>>COC/C(C)=C(\O)S.S,17.2 ± 0.6,71.7 ± 0.7
COC[C@](C)(S)[C@H](O)S>>CC(=S)C(O)S.COC,21.2 ± 0.6,80.6 ± 0.6
FC1=NC1Cl.S=NOC1CC1>>FC1(SNOC2CC2)N=C1Cl,-22.8 ± 0.8,18.4 ± 0.9
FC1=NC1Cl.S=NOC1CC1>>FC1=C(Cl)N1SNOC1CC1,26.4 ± 0.8,33.8 ± 0.8
FC1=NC1Cl.S=NOC1CC1>>O=NS[C@]1(F)[C@@H](Cl)N1C1CC1,-38.2 ± 0.8,55.7 ± 0.8